[3,3] sigmatropic shift, calculated (gas phase, electronic energies; closed-shell steps only)

(barrier, reaction energy; kcal/mol)
- C=C[C@H]1C(=O)C(=O)[C@H]1C#N → O=C1C=C=NC/C=C/C1=O: 43.7 ± 0.7, 29.6 ± 0.7
- C=C1NCN1OC#N → O=C=NCC1=NCN1: 6.0 ± 0.6, -65.9 ± 0.6
- C=C=COC#CC#CC1=NC1 → C#CCC(=C=O)C#CC1=NC1: 18.3 ± 0.8, -38.9 ± 0.8
- C=NO[C@H]1CC[C@H](CC)C1=C → CCC1CCC=C1CCN=O: 34.8 ± 0.8, 3.5 ± 0.8
- N/C=C/N(N)C(=O)C(O)=S → N/N=C/C(N)SC(O)=C=O: 48.0 ± 0.7, 26.5 ± 0.7
- C=CC(C)C(O)=C=O → C/C=C\COC#CO: 59.2 ± 0.3, 42.7 ± 0.4
- C=C=COC/C(C)=C(/C)Cl → C=C(C)C(C)(Cl)C(=C)C=O: 30.2 ± 0.7, -31.9 ± 0.7
- C/C(=C/CO/N=C(\C)Br)CO → C=C[C@](C)(CO)[C@@](C)(Br)N=O: 50.0 ± 0.8, 9.5 ± 0.8
- C=NSSC(=C)C → CC(=S)CCN=S: 25.1 ± 0.5, 17.2 ± 2.1
- C/C(=C\Br)CC=C=S → C#CSC(Br)C(=C)C: 37.7 ± 0.6, 16.7 ± 0.6
- C/C(=C/CO/N=C(\C)Br)CO → C=C[C@](C)(CO)[C@](C)(Br)N=O: 39.4 ± 0.8, 7.7 ± 0.8
- NP(C=C=NS)/N=C/S → C#CN(S)C(S)/N=P/N: 37.5 ± 0.7, 25.1 ± 0.7